Easiest reactions found, calculated (electronic energies, gas phase; relative to separate molecules; products apart, ions in contact)

C=C1C2=NCCC1NC2
  C1=C2CCCN=C2CN1   Ea = 47 ± 2 kcal/mol; ΔE = -47 ± 1 kcal/mol
  C=C=C(CNC=C)N=C   Ea = 52 ± 1 kcal/mol; ΔE = +12 ± 1 kcal/mol
  CC1=C2CNC1CC=N2   Ea = 58 ± 2 kcal/mol; ΔE = +21 ± 1 kcal/mol
  C=C1[C@@H]2CCN[C@]13CN23   Ea = 64 ± 2 kcal/mol; ΔE = +28 ± 1 kcal/mol
  C=C1C=NC/C1=N/CC   Ea = 93 ± 1 kcal/mol; ΔE = -28 ± 1 kcal/mol
C=C1CO[C@@](C)([C@@H](O)OC)C1
  C=C1COC(C)(C=O)C1.CO   Ea = 47 ± 1 kcal/mol; ΔE = +17 ± 1 kcal/mol
  C=C1COC(C)C1.COC=O   Ea = 89 ± 1 kcal/mol; ΔE = +5 ± 1 kcal/mol
N#CC=C1C=C1.N/C(Cl)=N\S
  N#C[C@@H]1C2=C[C@@H]2N(S)[C@@]1(N)Cl   Ea = 19 ± 1 kcal/mol; ΔE = -7 ± 1 kcal/mol
  S/N=C(/Cl)NC1=NC2C=C2C1   Ea = 68 ± 1 kcal/mol; ΔE = +1 ± 1 kcal/mol
N/C(Cl)=N/C(O)CS
  Cl.N=C=NC(O)CS   Ea = 29 ± 1 kcal/mol; ΔE = +20 ± 1 kcal/mol
  N=C(N)Cl.O=CCS   Ea = 49 ± 1 kcal/mol; ΔE = +15 ± 1 kcal/mol
  N=C(Cl)NC(O)CS   Ea = 50 ± 1 kcal/mol; ΔE = -4 ± 1 kcal/mol
  C=S.NC(Cl)/N=C/O   Ea = 56 ± 1 kcal/mol; ΔE = +30 ± 1 kcal/mol
  N/C(Cl)=N/C(S)CO   Ea = 74 ± 1 kcal/mol; ΔE = +4 ± 1 kcal/mol
  CC(=O)/N=C(/N)Cl.S   Ea = 75 ± 1 kcal/mol; ΔE = +2 ± 1 kcal/mol
CC/C=C(\O)[SiH](C)S
  CCC[C@@]1(O)S[Si@@H]1C   Ea = 40 ± 1 kcal/mol; ΔE = +10 ± 1 kcal/mol
  CC/C=C\O.C[SiH]=S   Ea = 48 ± 1 kcal/mol; ΔE = +27 ± 1 kcal/mol
  C.CC/C=C(\O)[SiH]=S   Ea = 53 ± 1 kcal/mol; ΔE = +20 ± 1 kcal/mol
  CC/C=C1\O[Si]1(C)S.[H][H]   Ea = 65 ± 1 kcal/mol; ΔE = +26 ± 1 kcal/mol
  C.C=CC(=O)[SiH](C)S   Ea = 69 ± 1 kcal/mol; ΔE = +17 ± 1 kcal/mol
COCC(Cl)CC[O-]
  CO/C=C/CCO.[Cl-]   Ea = 9 ± 1 kcal/mol; ΔE = -35 ± 1 kcal/mol
  CO/C=C\CCO.[Cl-]   Ea = 15 ± 1 kcal/mol; ΔE = -30 ± 1 kcal/mol
  COC[C-](Cl)CCO   Ea = 18 ± 1 kcal/mol; ΔE = +14 ± 1 kcal/mol
  C=CCOC.C=O.[Cl-]   Ea = 26 ± 1 kcal/mol; ΔE = -17 ± 1 kcal/mol
  COC/C=C/CO.[Cl-]   Ea = 35 ± 1 kcal/mol; ΔE = -29 ± 1 kcal/mol